Loss of hydrogen: 6 computed examples (electronic energies, gas phase; products apart; closed-shell steps only; from a machine-learned potential, ±0.5 kcal/mol)

(barrier, reaction energy; kcal/mol)
C[SiH2][C@H](O)[C@H]1C=N1>>C[Si@H]1O[C@@H]1[C@H]1C=N1.[H][H]  64.0  21.1
C/C=C(\O)CN(C)C>>C=CC(=O)CN(C)C.[H][H]  66.6  30.9
C/C(O)=C(\N)Cl>>C=C(O)C(=N)Cl.[H][H]  68.5  28.0
CC(O)(O)/C(O)=C/N>>CC(O)(O)C(=O)C=N.[H][H]  75.1  27.7
CC(C)(CO)C(=O)O>>CC(C)(C=O)C(=O)O.[H][H]  93.9  28.5
CC(C)(CO)OC=S>>CC(C)(C=O)OC=S.[H][H]  94.2  23.4